Lowest calculated barriers found (gas phase, electronic energies; products apart; ±0.6 kcal/mol)

reaction, barrier, reaction energy (kcal/mol)
CCO/C(F)=N/CN>>C=C.NCNC(=O)F  43.8  -2.8
CCO/C(F)=N/CN>>C=N.CCOC(=N)F  64.6  17.5
CCO/C(F)=N/CN>>CCF.NCN=C=O  73.4  -0.3